Easiest reactions found, calculated (gas phase, no zero-point energy; reactants and products apart; machine-learned potential)

reaction, barrier, reaction energy (kcal/mol)
FC1=CNCC=CC1 -> C=C[C@H]1C[C@@]1(F)C=N | 36.0 ± 0.6 | 13.7 ± 0.6
FC1=CNCC=CC1 -> F[C@]12C=NCC[C@H]1C2 | 60.7 ± 0.6 | -2.1 ± 0.6
FC1=CNCC=CC1 -> C1=CC=CCNC=1.F | 75.1 ± 0.6 | 34.0 ± 0.6
FC1=CNCC=CC1 -> C1#CNCC=CC1.F | 80.4 ± 0.6 | 53.1 ± 0.6
C=NC(C)(C)C(N)=S -> C=NC(C)(C)C(=N)S | 40.3 ± 0.6 | 12.8 ± 0.6
C=NC(C)(C)C(N)=S -> CC1(C)NCSC1=N | 56.0 ± 0.6 | -6.9 ± 0.6
C=NC(C)(C)C(N)=S -> CN=C(C)C.N=C=S | 60.4 ± 0.6 | 15.6 ± 0.6
C=NC(C)(C)C(N)=S -> C=C(C)C(N)=S.C=N | 72.1 ± 0.6 | 23.2 ± 0.6
C=NC(C)(C)C(N)=S -> CN1CC1(C)C(N)=S | 81.1 ± 2.1 | 13.2 ± 0.6
C=NC(C)(C)C(N)=S -> C=NC(C)C.N=C=S | 96.9 ± 0.6 | 18.7 ± 0.6
C/C(=C/F)C(C)(O)[SiH3] -> C/C(=C/F)C(C)[SiH2]O | 48.7 ± 0.6 | -44.9 ± 0.6
C/C(=C/F)C(C)(O)[SiH3] -> C=C([SiH3])/C(C)=C\F.O | 63.7 ± 0.6 | 9.4 ± 0.6
C/C(=C/F)C(C)(O)[SiH3] -> C=C(C)C(C)(O)[SiH2]F | 66.9 ± 0.6 | -52.4 ± 0.6
C/C(=C/F)C(C)(O)[SiH3] -> C[C@@]1(CF)O[C@]1(C)[SiH3] | 75.6 ± 0.6 | 7.6 ± 0.6
C/C(=C/F)C(C)(O)[SiH3] -> C/C=C/F.CC(=O)[SiH3] | 87.7 ± 0.6 | 14.3 ± 0.6
CC(=N)N.C[C@H]1O[C@H]1C=N -> CC(=N)N[C@H](C)[C@@H](O)C=N | 43.3 ± 0.7 | -33.5 ± 0.7